Partners for COC(=O)C[Si](C)(C)Cl: lowest computed barriers found (gas phase, no zero-point energy; reactants and products apart; closed-shell steps only; from a machine-learned potential, ±3 kJ/mol)

| partner | products | barrier (kJ/mol) | reaction energy (kJ/mol) |
|---|---|---|---|
| formic acid | COC(O)(C[Si](C)(C)Cl)OC=O | 61 | 23 |
| borane | BC[Si](C)(Cl)CC(=O)OC.[H][H] | 75 | -6 |
| phosphaethene | CO/C(=C/[Si](C)(C)Cl)OPC | 115 | -48 |
| hydrogen bromide | CO.C[Si](C)(Cl)CC(=O)Br | 120 | 54 |
| nitric acid | C=C(O)OC.C[Si](C)(Cl)O[N+](=O)[O-] | 130 | 23 |
| methyl vinyl ether | CO/C(=C/[Si](C)(C)Cl)OC(C)OC | 187 | 13 |
| silane | CO[SiH3].C[Si](C)(Cl)CC=O | 202 | -42 |
| phosphine | COC(O)(P)C[Si](C)(C)Cl | 255 | 41 |
| methanethiol | C.COC(=O)C[Si](C)(Cl)SC | 264 | -67 |